Calculated reaction energies (gas phase, no zero-point energy; reactants and products apart; closed-shell steps only; machine-learned potential, ±2 kJ/mol)

Reactions of Cl.O=C(F)CCCO
1. F.O=C(Cl)CCCO; reaction energy 15 kJ/mol
2. OCCCC(O)(F)Cl; reaction energy 4 kJ/mol

---

Reactions of C#[N+][O-].CC(=O)F
1. CC1(F)OC=NO1; reaction energy -130 kJ/mol
2. CC(=O)F.[C-]#[N+]O; reaction energy 61 kJ/mol
3. C=C=O.O/N=C\F; reaction energy 43 kJ/mol

---

Reactions of CC(C)(O)OC(C)(O)S
1. CC(=S)OC(C)(C)O.O; reaction energy 12 kJ/mol
2. CC(=O)OC(C)(C)O.S; reaction energy -31 kJ/mol
3. CC(C)(O)O.CC(O)=S; reaction energy 12 kJ/mol
4. CC(=O)S.CC(C)(O)O; reaction energy 4 kJ/mol
5. CC(C)=O.CC(O)(O)S; reaction energy 39 kJ/mol

---

Reactions of O=C(F)Cc1ccncc1
1. F.O=C=Cc1ccncc1; reaction energy 112 kJ/mol
2. O/C(F)=C/c1ccncc1; reaction energy 82 kJ/mol
3. O=C(F)/C=C1/C=CN=CC1; reaction energy 98 kJ/mol
4. F[C@@H]1C=C2C=CN=C[C@@H]2O1; reaction energy 184 kJ/mol
5. FC1=C[C@@H]2C=CN=C[C@H]2O1; reaction energy 247 kJ/mol

---

Reactions of O[C@@H]1CC=CC[C@H]1[SiH3]
1. C=CCCC([SiH3])C=O; reaction energy 52 kJ/mol
2. O.[SiH3]C1=CCC=CC1; reaction energy 40 kJ/mol
3. O.[SiH3]C1C=CC=CC1; reaction energy 46 kJ/mol
4. [SiH3][C@@H]1C[C@@H]2CC[C@H]1O2; reaction energy -9 kJ/mol
5. [SiH3][C@@H]1CC[C@@H]2C[C@H]1O2; reaction energy 59 kJ/mol
6. O=CC/C=C\CC[SiH3]; reaction energy 55 kJ/mol
7. C/C=C\CC([SiH3])C=O; reaction energy 47 kJ/mol

---

Reactions of CS/C=C(/C)N.NC1NNCS1
1. CSC[C@@](C)(N)N1CS[C@H](N)N1; reaction energy -57 kJ/mol
2. CS[C@@H]([C@@H](C)N)N1CS[C@H](N)N1; reaction energy -46 kJ/mol

---

Reactions of CC#CCC(=O)F.Cl
1. CC#CCC(=O)Cl.F; reaction energy 12 kJ/mol
2. CC#CCC(O)(F)Cl; reaction energy -3 kJ/mol
3. C/C(Cl)=C\CC(=O)F; reaction energy -122 kJ/mol
4. C/C=C(/Cl)CC(=O)F; reaction energy -117 kJ/mol
5. C/C(Cl)=C/CC(=O)F; reaction energy -132 kJ/mol

---

Reactions of C[C@@]1(N)N[C@@H](N)O1
1. CC(=N)N.NC=O; reaction energy -55 kJ/mol
2. CC(N)=O.N=CN; reaction energy -59 kJ/mol